Calculated relative energies of isomers, kcal/mol (gas phase, electronic energies; best shapes found)

C=CBC  0.0
CB1CC1  11.7 ± 0.3
CC1BC1  25.0 ± 0.3

C[C@H]1S[C@]1(F)[C@@H](F)CN  0.0
C[C@H](F)C(=S)[C@@H](F)CN  1.6 ± 0.6
C/C(S)=C(\F)C(F)CN  3.3 ± 0.6
C=C[C@](F)(S)[C@@H](F)CN  6.1 ± 0.6
CC(S)/C(F)=C(/F)CN  7.2 ± 0.6

CC1=NS[SiH](F)N1  0.0
CC12N=S1N2[SiH2]F  54.5 ± 0.5
C/C(N=S)=N/[SiH2]F  68.0 ± 2.1
C/C(N=S)=N\[SiH2]F  68.8 ± 2.1
C=C([NH-])[N+](=S)[SiH2]F  86.3 ± 2.1

[BH2-]1C[SiH2]C[NH2+]1  0.0
[BH2-]1C[NH2+][SiH2]C1  12.9 ± 0.4
NCBC[SiH3]  18.8 ± 0.3
C=[NH+][BH2-]C[SiH3]  22.3 ± 0.3

C/C(Cl)=N\O  0.0
C/C(Cl)=[NH+]\[O-]  11.7 ± 0.3
CC(Cl)N=O  16.2 ± 0.3
O=NCCCl  18.7 ± 0.4
CC1ON1Cl  37.7 ± 0.3

CSC(=O)C(C)(C)Cl  0.0
CSC(=O)C(C)CCl  1.2 ± 0.6
COC(=S)C(C)(C)Cl  14.9 ± 0.6